Calculated reaction path (gas phase, no zero-point energy; ±1.4 kcal/mol)

CCC1=C(C#CCO)CN1 → OCC=C=C1CNC12CC2

Start (Å)
C -2.36 1.95 0.21
C -0.95 1.91 -0.36
C -0.66 0.62 -1.04
C 0.17 -0.43 -0.85
C 1.08 -0.82 0.14
C 1.89 -1.16 0.99
C 2.80 -1.61 2.03
O 2.14 -2.00 3.23
C -0.42 -1.09 -2.08
N -1.37 0.06 -2.13
H -2.57 2.92 0.66
H -3.10 1.77 -0.56
H -2.49 1.18 0.98
H -0.21 2.05 0.43
H -0.82 2.73 -1.08
H 3.42 -2.42 1.64
H 3.47 -0.79 2.31
H 1.40 -2.56 2.97
H -0.93 -2.04 -1.93
H 0.24 -1.14 -2.94
H -1.37 0.60 -2.99

Saddle point (Å), 65.9 kcal/mol above the start
C -1.22 1.35 0.62
C -0.48 1.80 -0.60
C -0.33 0.58 -1.43
C 0.28 -0.65 -1.25
C 0.88 -1.13 -0.10
C 0.63 -0.75 1.13
C 1.44 -0.78 2.38
O 0.75 -1.37 3.47
C -0.33 -1.12 -2.56
N -1.05 0.20 -2.57
H -0.97 1.76 1.59
H -2.22 0.96 0.49
H -0.39 -0.21 1.19
H 0.51 2.18 -0.33
H -1.00 2.59 -1.16
H 2.39 -1.28 2.19
H 1.66 0.24 2.70
H 0.46 -2.24 3.19
H -1.00 -1.97 -2.52
H 0.38 -1.22 -3.38
H -1.01 0.78 -3.40

Product (Å), +14.1 kcal/mol from the start
C -1.70 1.98 -0.49
C -0.31 2.22 -1.04
C -0.94 0.86 -1.10
C -0.47 -0.40 -0.46
C -0.02 -0.73 0.71
C 0.45 -1.03 1.90
C 1.92 -1.02 2.24
O 2.36 -2.29 2.69
C -0.79 -1.13 -1.76
N -1.33 0.14 -2.33
H -1.82 1.96 0.59
H -2.54 2.36 -1.05
H -0.22 -1.34 2.69
H 0.50 2.36 -0.35
H -0.24 2.77 -1.97
H 2.49 -0.68 1.37
H 2.11 -0.34 3.07
H 2.16 -2.93 2.00
H -1.54 -1.92 -1.68
H 0.09 -1.52 -2.28
H -0.80 0.44 -3.13

Changing bonds at start, saddle and product (Å; atoms numbered as listed): C1–H13 1.09, 1.86, 4.83; C1–C3 2.50, 2.37, 1.49; C6–H13 4.96, 1.16, 1.08